Calculated reactions, lowest barriers found (gas phase, no zero-point energy; products apart; closed-shell steps only; machine-learned potential)

CC[SiH](C)C#CCSCS
  C=C=C[SiH](C)CC.S=CS   barrier 44.2 ± 0.7 kcal/mol, ΔE 22.0 ± 0.7 kcal/mol
  C=S.CC[SiH](C)C#CCS   barrier 44.5 ± 0.7 kcal/mol, ΔE 27.5 ± 0.7 kcal/mol
  CC[SiH](C)/C=C1\CSCS1   barrier 57.9 ± 0.7 kcal/mol, ΔE -24.6 ± 0.7 kcal/mol
  CC[SiH](C)C1=CSCSC1   barrier 59.8 ± 2.1 kcal/mol, ΔE -24.6 ± 0.7 kcal/mol
  CC[SiH](C)C#CCCSS   barrier 80.4 ± 0.8 kcal/mol, ΔE -7.2 ± 0.7 kcal/mol


CB1[C@H]([C@@H](N)[C@@H](C)N)[C@@H]1O
  C[BH-]1[NH2+]C(C(C)N)C=C1O   barrier 24.5 ± 0.7 kcal/mol, ΔE -47.6 ± 0.7 kcal/mol


CO/C(N)=C/CN
  C=CC(=N)OC.N   barrier 32.3 ± 0.5 kcal/mol, ΔE 4.8 ± 0.5 kcal/mol
  CO.N=C=CCN   barrier 63.7 ± 0.5 kcal/mol, ΔE 30.2 ± 0.5 kcal/mol
  C=C(N)OC.C=N   barrier 75.8 ± 0.5 kcal/mol, ΔE 24.1 ± 0.5 kcal/mol


C#C[C@H]1C(=O)N[C@@H]1c1ccc(C(F)(F)F)cc1
  C#CC=C=O.N=Cc1ccc(C(F)(F)F)cc1   barrier 56.2 ± 1.2 kcal/mol, ΔE 31.9 ± 1.2 kcal/mol
  O=C1N[C@H]2C1=C=C[C@H]1C=C(C(F)(F)F)C=C[C@@H]12   barrier 90.9 ± 1.2 kcal/mol, ΔE 50.0 ± 1.2 kcal/mol
  C#CCC(N=C=O)c1ccc(C(F)(F)F)cc1   barrier 98.2 ± 1.2 kcal/mol, ΔE -8.1 ± 1.2 kcal/mol


O=C1CC(C2CC2)N1
  C=CC1CC1.N=C=O   barrier 46.7 ± 0.6 kcal/mol, ΔE 11.1 ± 0.6 kcal/mol
  C=C([O-])/[NH+]=C/C1CC1   barrier 50.3 ± 0.6 kcal/mol, ΔE 37.9 ± 0.6 kcal/mol
  C=C=O.N=CC1CC1   barrier 60.1 ± 0.6 kcal/mol, ΔE 33.2 ± 0.6 kcal/mol
  NC(C=C=O)C1CC1   barrier 82.5 ± 0.6 kcal/mol, ΔE 16.7 ± 0.6 kcal/mol
  CC(N=C=O)C1CC1   barrier 97.0 ± 0.6 kcal/mol, ΔE -8.7 ± 0.6 kcal/mol


CCNN1CCNC1
  C=NC.C=NNCC   barrier 104.4 ± 0.6 kcal/mol, ΔE 23.6 ± 0.6 kcal/mol


CCCCCCNCC
  C=C.CCCCCCN   barrier 72.5 ± 0.6 kcal/mol, ΔE 19.9 ± 0.6 kcal/mol
  C=CCCC.CCNC   barrier 83.0 ± 0.6 kcal/mol, ΔE 23.7 ± 0.6 kcal/mol
  CC=N.CCCCCC   barrier 88.3 ± 2.1 kcal/mol, ΔE 9.2 ± 0.6 kcal/mol


O=C1N[C@H](CCl)[C@H]1C1CCC1
  ClC/C=C/C1CCC1.N=C=O   barrier 51.4 ± 0.8 kcal/mol, ΔE 11.7 ± 0.8 kcal/mol
  [O-]C(=C\C1CCC1)/[NH+]=C/CCl   barrier 55.2 ± 0.8 kcal/mol, ΔE 39.1 ± 0.8 kcal/mol
  OC1=N[C@H](CCl)[C@H]1C1CCC1   barrier 62.9 ± 0.8 kcal/mol, ΔE 14.8 ± 0.8 kcal/mol
  N=CCCl.O=C=CC1CCC1   barrier 66.5 ± 0.8 kcal/mol, ΔE 38.4 ± 0.8 kcal/mol
  C=C.C=C[C@H]1C(=O)N[C@@H]1CCl   barrier 69.0 ± 2.1 kcal/mol, ΔE 23.3 ± 0.8 kcal/mol
  NC(CCl)C(=C=O)C1CCC1   barrier 82.6 ± 0.8 kcal/mol, ΔE 16.2 ± 0.8 kcal/mol
  O=C=NC(CCl)CC1CCC1   barrier 92.5 ± 0.8 kcal/mol, ΔE -6.3 ± 0.8 kcal/mol
  N=C(O)C(/C=C\Cl)C1CCC1   barrier 95.0 ± 2.1 kcal/mol, ΔE 10.6 ± 0.8 kcal/mol
  O=CN1[C@H](CCl)[C@H]1C1CCC1   barrier 97.4 ± 2.1 kcal/mol, ΔE 20.9 ± 0.8 kcal/mol


CC(F)(CN)S/C=C/O
  C[C@]1(F)CN[C@@H](O)CS1   barrier 52.9 ± 0.6 kcal/mol, ΔE -20.2 ± 0.6 kcal/mol
  C=C(F)CN.OCC=S   barrier 55.6 ± 0.7 kcal/mol, ΔE 26.3 ± 0.6 kcal/mol


Nc1ccc(C2CNC2=O)cc1
  C=Cc1ccc(N)cc1.N=C=O   barrier 52.8 ± 0.9 kcal/mol, ΔE 7.5 ± 0.8 kcal/mol
  C=N.Nc1ccc(C=C=O)cc1   barrier 60.8 ± 0.9 kcal/mol, ΔE 37.0 ± 0.8 kcal/mol
  Nc1ccc(C2CN=C2O)cc1   barrier 63.6 ± 0.8 kcal/mol, ΔE 15.6 ± 0.8 kcal/mol
  Nc1ccc(CCN=C=O)cc1   barrier 94.1 ± 0.8 kcal/mol, ΔE -9.1 ± 0.8 kcal/mol
  Nc1ccc(C2CN2C=O)cc1   barrier 95.1 ± 0.8 kcal/mol, ΔE 19.1 ± 0.8 kcal/mol


N[C@H]1NC(=O)[C@@H]1c1ccc(Cl)cc1
  N/C=C/c1ccc(Cl)cc1.N=C=O   barrier 35.1 ± 0.9 kcal/mol, ΔE 8.0 ± 0.9 kcal/mol
  N=CN.O=C=Cc1ccc(Cl)cc1   barrier 42.9 ± 0.9 kcal/mol, ΔE 25.8 ± 0.9 kcal/mol
  [NH3+][C@H]1N=C([O-])[C@@H]1c1ccc(Cl)cc1   barrier 54.9 ± 0.9 kcal/mol, ΔE 41.1 ± 0.9 kcal/mol


BC[C@H]1C[C@H]1C
  BCC(C)C=C   barrier 11.3 ± 0.4 kcal/mol, ΔE -7.2 ± 0.4 kcal/mol
  B[C@@H]1[C@H](C)[C@@H]1C   barrier 72.8 ± 0.4 kcal/mol, ΔE -5.8 ± 0.4 kcal/mol